Calculated reaction energies (electronic energies, gas phase; products apart, ions in contact; closed-shell steps only; ±0.7 kcal/mol)

reaction, reaction energy (kcal/mol)
CN/C(C#N)=C/CB(C)O>>C=CC(=C=NB(C)O)NC,11.1
CN/C(C#N)=C/CB(C)O>>CNC1(C#N)CCB(C)O1,-5.9
CN/C(C#N)=C/CB(C)O>>CNC(=C=N)/C=C\B(C)O,29.1
CN/C(C#N)=C/CB(C)O>>C/N=C(\C#N)CCB(C)O,-1.6
CN/C(C#N)=C/CB(C)O>>C=N.CB(O)CC=C=C=N,58.4
CC(C)(C)[O+]=C=NCB(O)O>>CC(C)C[O+]=C=NCB(O)O,11.6
CCC(N)(SC)/C(Br)=C/N>>CC/C(SC)=C(/Br)C=N.N,16.9
CCC(N)(SC)/C(Br)=C/N>>CC.CSC(=N)/C(Br)=C/N,12.7
C#CC(C)(N)[O-]>>CC(N)=O.[C-]#C,-15.8
C#CC(C)(N)[O-]>>[CH-]=C(N)C(C)=O,-6.5
C#CC(C)(N)[O-]>>[CH-]=C(C)C(N)=O,-20.7
C#CC(C)(N)[O-]>>C#CC([CH2-])(N)O,28.6
C#CC(C)(N)[O-]>>CC1(N)[C-]=CO1,22.9